Addition: 10 computed examples (gas phase, electronic energies; relative to separate molecules; closed-shell steps only; ±3 kJ/mol)

(reaction energy; kJ/mol)
- Br.C=C(C)CC(=O)SC → C=C(C)CC(O)(Br)SC: +3
- CSC(=O)CC1CO1.Cl → CS[C@@](O)(Cl)C[C@@H]1CO1: +13
- COC(=O)CC(=O)SC.F → COC(O)(F)CC(=O)SC: +2
- CSC(=O)Cc1ccncc1.N → CSC(N)(O)Cc1ccncc1: -1
- CSC(=O)Cc1ccco1.[SiH4] → CSC(Cc1ccco1)O[SiH3]: -130
- C=[N+](C)[O-].CSC(C)=O → C=[N+]([O-])COC(C)SC: +32
- CSC(=O)CCC#N.P → CSC(=O)CCC(=N)P: -24
- C=C(C)CC(=O)SC.N → CSC(=O)CC(C)CN: -57
- C=CC=C.CSC(=O)CS(C)=O → C=C=CCOC(CS(C)=O)SC: +81
- CP(C)C.CSC(=O)CF → CSC(O)(CF)CP(C)C: -17